Isomers by computed energy, kcal/mol (gas phase, no zero-point energy; best shapes found; from a machine-learned potential, ±0.6 kcal/mol)

COCCOC=S  0.0
COC(C=S)CO  4.1
CO/C(=C\S)CO  4.1
CO[C@H]1CO[C@@H]1S  12.6
COC[C@H]1O[C@@H]1S  17.1

C=C(SC)C(O)CC  0.0
C=C(SC)C(C)CO  0.6
CC[C@H]1O[C@@]1(C)SC  9.1

CC#CNC(=O)[SiH3]  0.0
CC#C/N=C(/O)[SiH3]  6.2
CC=C=NC(O)=[SiH2]  28.8
CC([SiH3])=C=N[C]O  34.6

C=C(CC)N(C)C(C)C  0.0
CC(C)N(C)C1(C)CC1  9.3
[CH-]=C(CC)[NH+](C)C(C)C  63.0

CC1(Br)CC=C(Br)C1  0.0
C=C/C(Br)=C(\C)CBr  16.2
C=C/C(Br)=C(/C)CBr  16.3
CC1(CBr)CC=C1Br  22.4

O=C1OCN=C1C#CC1CO1  0.0
O=C/N=C(/C#CC1CO1)C=O  24.1
O=C=C(C#CC1CO1)N1CO1  83.4